Lowest calculated barriers found (electronic energies, gas phase; products apart; ±0.4 kcal/mol)

NPSC1CN1
- NPNCC=S: ΔE -6.4 kcal/mol, barrier 37.5 kcal/mol
- [NH-]PSC1C[NH2+]1: ΔE 45.2 kcal/mol, barrier 47.2 kcal/mol  ([1,5] hydrogen shift)
- N=P.SC1CN1: ΔE 46.9 kcal/mol, barrier 60.1 kcal/mol
- C/N=C/SPN: ΔE -16.3 kcal/mol, barrier 62.7 kcal/mol
- NPCNC=S: ΔE -12.9 kcal/mol, barrier 63.3 kcal/mol
- C1=NC1.NPS: ΔE 30.3 kcal/mol, barrier 63.5 kcal/mol